Computed activation energies (electronic energies, gas phase; relative to separate molecules; closed-shell steps only)

{"reactant": "O=C1OC1(F)OO", "reactions_kj_mol": [{"product": "O=C(F)OO.[C-]#[O+]", "barrier": 63, "error": 2, "type": "retro-[2+1] cycloaddition"}]}

{"reactant": "CC/C(C)=C/OC(C)CO", "reactions_kj_mol": [{"product": "C=CCO.CCC(C)C=O", "barrier": 196, "error": 2}, {"product": "C/C=C\\O.CCC(C)C=O", "barrier": 219, "error": 2}, {"product": "CC[C@H](C)[C@@H]1OC[C@H](C)O1", "barrier": 230, "error": 2}, {"product": "CC[C@H](C)[C@H]1O[C@@H](C)[C@H]1O", "barrier": 406, "error": 2}]}

{"reactant": "C#C/C(=C/F)C1CCO1", "reactions_kj_mol": [{"product": "C#C/C(C=C)=C/F.C=O", "barrier": 227, "error": 9, "type": "retro-[2+2] cycloaddition"}, {"product": "C#C/C(C=O)=C/F.C=C", "barrier": 271, "error": 3, "type": "retro-[2+2] cycloaddition"}]}

{"reactant": "N#[N+]c1cccc(F)c1", "reactions_kj_mol": [{"product": "N#[N+]/C=C1/C=CC(F)=C1", "barrier": 244, "error": 3}, {"product": "FC1=CC=[C+]C=C1.N#N", "barrier": 318, "error": 3, "type": "loss of nitrogen"}, {"product": "FC1=C=CC=C[CH+]1.N#N", "barrier": 323, "error": 3, "type": "loss of nitrogen"}, {"product": "N#[N+]C1=C[C@H]2[C@H]3[C@@H]1[C@]32F", "barrier": 384, "error": 3}]}

{"reactant": "CC1(F)CO1.N=CNC#CO", "reactions_kj_mol": [{"product": "CC(=O)CC(=C=O)NC=N.F", "barrier": 95, "error": 4}]}

{"reactant": "C=C(O)ON(C)C", "reactions_kj_mol": [{"product": "C=NC.CC(=O)O", "barrier": 90, "error": 2, "type": "loss of acetic acid"}, {"product": "CC(=O)ON(C)C", "barrier": 213, "error": 2, "type": "[1,3] hydrogen shift"}, {"product": "C=C=O.CN(C)O", "barrier": 234, "error": 2, "type": "loss of ketene"}]}

{"reactant": "C=C1COC(=O)CC1=C", "reactions_kj_mol": [{"product": "C=C1C=C(O)OCC1=C", "barrier": 275, "error": 2, "type": "[1,3] hydrogen shift"}, {"product": "C=C(C=C=O)C(=C)CO", "barrier": 307, "error": 2}, {"product": "C=C(C=O)C(=C)CC=O", "barrier": 310, "error": 2}, {"product": "C=C(CC(=O)O)C1=CC1", "barrier": 395, "error": 2}, {"product": "C#CC(=C)COC(=C)O", "barrier": 399, "error": 2}, {"product": "C#CC(=C)COC(C)=O", "barrier": 526, "error": 2}]}

{"reactant": "CCC(CCl)CC(C)=O", "reactions_kj_mol": [{"product": "C=C(CC)CC(C)=O.Cl", "barrier": 241, "error": 3, "type": "loss of hydrogen chloride"}, {"product": "C/C=C\\CCl.C=C(C)O", "barrier": 265, "error": 3}, {"product": "C=C(O)CC(CC)CCl", "barrier": 286, "error": 3, "type": "[1,3] hydrogen shift"}, {"product": "CCC(/C=C(/C)O)CCl", "barrier": 301, "error": 3, "type": "[1,3] hydrogen shift"}, {"product": "C[C@]1(O)CC[C@@H](CCl)C1", "barrier": 338, "error": 3}, {"product": "C.CCC(C=C=O)CCl", "barrier": 371, "error": 3, "type": "loss of methane"}]}

{"reactant": "N#[N+]c1cccc(CCO)c1", "reactions_kj_mol": [{"product": "C=C1C=C([N+]#N)C=CC1.C=O", "barrier": 289, "error": 4, "type": "loss of formaldehyde"}, {"product": "C=O.Cc1cccc([N+]#N)c1", "barrier": 409, "error": 4, "type": "loss of formaldehyde"}]}

{"reactant": "CC1(F)N=C1N.N=C1CSCO1", "reactions_kj_mol": [{"product": "C[C@]1(F)C(=N)N1[C@]1(N)CSCO1", "barrier": 68, "error": 4, "type": "addition"}, {"product": "CC(F)(/N=C1/CSCO1)C(=N)N", "barrier": 205, "error": 9}]}

{"reactant": "CSC#C/C=C\\N", "reactions_kj_mol": [{"product": "CSC=C=CC=N", "barrier": 173, "error": 2, "type": "[1,5] hydrogen shift"}]}

{"reactant": "C=NC1=C(C)NCCO1", "reactions_kj_mol": [{"product": "C=C1NCCO/C1=N/C", "barrier": 171, "error": 3, "type": "[1,5] hydrogen shift"}, {"product": "CC12CN=C1OCCN2", "barrier": 188, "error": 3, "type": "ring closure (ring of 4)"}, {"product": "C=C.C=NC(=O)C(C)=N", "barrier": 231, "error": 3, "type": "retro-[4+2] cycloaddition"}, {"product": "C/N=C1\\OC[C@H]2N[C@@]12C", "barrier": 421, "error": 3}]}